Computed reactant, transition state and product (gas phase, electronic energies; machine-learned potential, ±1.4 kJ/mol)

C/C=C(/C=O)C(C)=O → C=C/C(C=O)=C(/C)O ([1,5] hydrogen shift)

Reactant (Å):
C -0.6 0.0 2.4
C 0.5 0.3 1.4
C 0.5 0.1 0.1
C 1.7 0.6 -0.7
O 2.7 1.1 -0.2
C -0.7 -0.5 -0.6
C -0.7 -0.4 -2.2
O -1.5 -1.1 -0.0
H -0.5 0.6 3.3
H -1.6 0.2 2.0
H -0.6 -1.0 2.6
H 1.4 0.8 1.8
H 1.6 0.5 -1.8
H 0.1 -1.0 -2.6
H -0.6 0.6 -2.5
H -1.7 -0.8 -2.5

Transition state (Å), 119 kJ/mol above it:
C -0.5 -0.1 2.3
C 0.5 0.4 1.5
C 0.6 0.0 0.1
C 1.7 0.5 -0.7
O 2.7 1.0 -0.2
C -0.6 -0.4 -0.5
C -0.8 -0.4 -2.0
O -1.6 -0.7 0.2
H -0.6 0.4 3.3
H -1.4 -0.2 1.3
H -0.6 -1.2 2.4
H 1.2 1.2 1.8
H 1.7 0.4 -1.8
H 0.0 -1.0 -2.5
H -0.7 0.6 -2.4
H -1.7 -0.8 -2.3

Product (Å), at +16 kJ/mol:
C -0.2 -0.2 2.5
C 0.5 0.5 1.5
C 0.5 0.2 0.1
C 1.8 0.3 -0.6
O 2.8 0.6 -0.0
C -0.6 -0.1 -0.6
C -0.8 -0.4 -2.1
O -1.8 -0.1 -0.0
H -0.1 0.1 3.5
H -1.7 0.1 0.9
H -0.7 -1.1 2.3
H 1.1 1.3 1.8
H 1.8 0.1 -1.7
H 0.2 -0.5 -2.6
H -1.4 0.3 -2.5
H -1.3 -1.4 -2.2

Changing bonds at start, saddle and product (Å; atoms numbered as listed): C1-H10 1.09, 1.34, 2.24; O8-H10 2.40, 1.29, 0.97